C#CC/C=C\C#N with 5 partners: lowest calculated barriers found (gas phase, no zero-point energy; relative to separate molecules; ±0.7 kcal/mol)

| partner | products | barrier (kcal/mol) | reaction energy (kcal/mol) |
|---|---|---|---|
| 1,3-butadiene | C#CC[C@@H]1CC=CC[C@@H]1C#N | 19.9 | -45.4 |
| vinyl alcohol | C#CC/C=C\C(=N)CC=O | 25.1 | -12.9 |
| methanol | C=C(C/C=C\C#N)OC | 46.9 | -36.8 |
| formic acid | C#CC/C=C\C(=N)OC=O | 26.3 | 0.2 |
| hydrogen chloride | C=C(Cl)C/C=C\C#N | 39.0 | -32.1 |